Computed reactions and barriers (gas phase, no zero-point energy; reactants and products apart; closed-shell steps only; machine-learned potential)

CS[C@@H](C)[C@H:1]([NH2:2])[O:3]N → CSC(C)[CH:1]=[NH:2].N[OH:3] (fragmentation): broken C1-O3, N2-H4; formed O3-H4; barrier 2.29 ± 0.02 eV, energy change 0.83 ± 0.02 eV

CS[C@@H:1](C)[C@H:2](N)[O:3][NH2:4] → CS[CH:1](C)[C:2](N)=[O:3].[NH3:4] (loss of ammonia): broken C1-H5, C2-H6, O3-N4; formed C1-H6, N4-H5; barrier 2.91 ± 0.09 eV, energy change -2.14 ± 0.02 eV

C[S:1][C@H:2]([C@H](N)ON)[CH3:3] → C[SH:1].NOC(N)[CH:2]=[CH2:3] (loss of methanethiol): broken S1-C2, C3-H4; formed S1-H4; barrier 3.41 ± 0.09 eV, energy change 1.10 ± 0.02 eV

C[S:1][C@@H:2](C)[C@@H:3](ON)[NH2:4] → C[S:1][C@@H:3](ON)[C@@H:2](C)[NH2:4] (rearrangement): broken S1-C2, C3-N4; formed S1-C3, C2-N4; barrier 3.41 ± 0.03 eV, energy change 0.19 ± 0.02 eV

---

O=[C:1]1NC[NH:2]1.OP1CC1[OH:3] → O=[C:1](NC[NH2:2])[O:3]C1CP1O (two become one): broken C1-N2, O3-H4; formed C1-O3, N2-H4; barrier 1.78 ± 0.03 eV, energy change -1.29 ± 0.03 eV

---

C=C(C)[S:1][C@@H:2]1[CH2:3][C@@H:4]1[NH2:5] → C=C(C)[SH:1].[CH:2](=[CH2:3])[CH:4]=[NH:5] (fragmentation): broken S1-C2, C3-C4, N5-H6; formed S1-H6; barrier 1.81 ± 0.03 eV, energy change 0.38 ± 0.02 eV

C[C:2](S[C@@H]1C[C@@H]1[NH2:3])=[CH2:1] → C[C:2]1([CH3:1])S[C@@H]2C[C@@H]2[NH:3]1 (rearrangement): broken N3-H4; formed C1-H4, C2-N3; barrier 2.60 ± 0.02 eV, energy change -0.45 ± 0.03 eV

CC(=[CH2:1])[S:2][C@H:3]1[C@@H](N)[CH2:4]1 → CC([CH3:1])=[S:2].NC1[CH:3]=[CH:4]1 (fragmentation): broken S2-C3, C4-H5; formed C1-H5; barrier 2.66 ± 0.02 eV, energy change 1.87 ± 0.02 eV

C=C(C)S[C@@H:1]1[CH2:2][C@@H:3]1N → C=C(C)S/[CH:1]=[CH:2]\[CH2:3]N (rearrangement): broken C1-C3, C2-H4; formed C3-H4; barrier 2.72 ± 0.02 eV, energy change -0.24 ± 0.02 eV

C=C(C)S[C@@H:1]1[CH2:2][C@@H:3]1N → C=C(C)S/[C:1]([CH3:2])=[CH:3]\N (rearrangement): broken C1-H4, C2-C3; formed C2-H4; barrier 2.97 ± 0.02 eV, energy change -0.73 ± 0.02 eV

---

N#Cc1ccc(C[C:1]O[CH3:2])cc1 → N#Cc1ccc(C[CH:1]2O[CH2:2]2)cc1 (rearrangement): broken C2-H3; formed C1-C2, C1-H3; barrier 1.38 ± 0.04 eV, energy change -1.99 ± 0.04 eV

---

NCC(S[SH:2])=[C:1]=S → NCC(=S=[S:2])[CH:1]=S ([1,4] hydrogen shift): broken S2-H3; formed C1-H3; barrier 1.35 ± 0.09 eV, energy change -0.08 ± 0.02 eV

SS[C:3](=C=[S:4])[CH2:2][NH2:1] → SS[C:3]#C[SH:4].[NH:1]=[CH2:2] (fragmentation): broken N1-H5, C2-C3; formed S4-H5; barrier 1.83 ± 0.02 eV, energy change 1.72 ± 0.02 eV

NCC(S[SH:3])=[C:1]=[S:2] → NCC1=[CH:1][S:2][S:3]S1 (rearrangement): broken S3-H4; formed C1-H4, S2-S3; barrier 2.68 ± 0.02 eV, energy change -0.76 ± 0.02 eV

---

OC1=CCCO[C:2]1(C=[CH2:1])[N:3]=[CH2:4] → OC1=CCCO/[C:2]1=C/[CH3:1].[N:3]#[CH:4] (loss of hydrogen cyanide): broken C2-N3, C4-H5; formed C1-H5; barrier 1.91 ± 0.03 eV, energy change 0.11 ± 0.03 eV

C=CC1([N:1]=[CH2:2])OC[CH2:3]C=[C:4]1O → C=C[C@]12OC[CH:3]=C[C@@:4]1(O)[N:1]2[CH3:2] (rearrangement): broken C3-H5; formed N1-C4, C2-H5; barrier 1.97 ± 0.03 eV, energy change 0.73 ± 0.03 eV

C=C[C:1]1(N=[CH2:2])C(O)=CC[CH2:4][O:3]1 → C=C[C:1](=N/[CH3:2])/C(O)=C\C[CH:4]=[O:3] (rearrangement): broken C1-O3, C4-H5; formed C2-H5; barrier 2.04 ± 0.03 eV, energy change 0.08 ± 0.03 eV

C=C[C:1]1([N:2]=[CH2:3])OCC[CH:4]=C1O → C=C[C:1]1=C(O)[CH2:4]CCO1.[N:2]#[CH:3] (loss of hydrogen cyanide): broken C1-N2, C3-H5; formed C4-H5; barrier 2.25 ± 0.03 eV, energy change 0.09 ± 0.03 eV

C=N[C:2]1(C=[CH2:1])C(O)=CC[CH2:4][O:3]1 → C=N[C:2](=C\[CH3:1])/C(O)=C\C[CH:4]=[O:3] (rearrangement): broken C2-O3, C4-H5; formed C1-H5; barrier 2.93 ± 0.03 eV, energy change 0.03 ± 0.03 eV

---

N[C@@H]1CC[C@@:1]1([F:2])[CH2:3]C[SiH3] → NC1CC/[C:1]1=[CH:3]\C[SiH3].[FH:2] (loss of hydrogen fluoride): broken C1-F2, C3-H4; formed F2-H4; barrier 2.50 ± 0.03 eV, energy change 0.73 ± 0.03 eV

N[C@@H]1C[CH2:1][C@:2]1(CC[SiH3])[F:3] → NC1C[CH:1]=[C:2]1CC[SiH3].[FH:3] (loss of hydrogen fluoride): broken C1-H4, C2-F3; formed F3-H4; barrier 2.61 ± 0.03 eV, energy change 0.90 ± 0.03 eV

N[C@@H:1]1[CH2:2][CH2:3][C@@:4]1(F)CC[SiH3] → F[C:4](CC[SiH3])=[CH2:3].N[CH:1]=[CH2:2] (retro-[2+2] cycloaddition): broken C1-C4, C2-C3; barrier 2.87 ± 0.09 eV, energy change 0.91 ± 0.03 eV

F[C@@:3]1(CC[SiH3])CC[C@H:2]1[NH2:1] → F[CH:3](CC[SiH3])CC[CH:2]=[NH:1] (rearrangement): broken N1-H4, C2-C3; formed C3-H4; barrier 3.95 ± 0.03 eV, energy change -0.15 ± 0.03 eV

---

C=C1NC2=C(O1)[C:1](=C)[O:2]C=C2 → C=C1N/C(=C/C=[O:2])C(=[C:1]=C)O1 (ring opening): broken C1-O2; barrier 1.43 ± 0.03 eV, energy change 0.75 ± 0.04 eV

C=C1OC=CC2=C1[O:2][C:1](=C)N2 → C=C1OC=C/C(=[NH+]\[C-:1]=C)C1=[O:2] (ring opening): broken C1-O2; barrier 2.48 ± 0.03 eV, energy change 1.47 ± 0.04 eV

C=C1OC=CC2=C1OC(=[CH2:1])[NH:2]2 → C=C1OC=Cc2c1oc([CH3:1])[n:2]2 ([1,3] hydrogen shift): broken N2-H3; formed C1-H3; barrier 2.48 ± 0.03 eV, energy change -1.08 ± 0.03 eV

C=C1OC=CC2=C1O[C:1](=C)[NH:2]2 → C=C1OC=CC(=[NH:2])/C1=[O+]\[C-:1]=C (ring opening): broken C1-N2; barrier 3.07 ± 0.03 eV, energy change 2.92 ± 0.09 eV